Isomers by computed energy, kJ/mol (gas phase, no zero-point energy; best shapes found; ±3 kJ/mol)

CCC(=O)O[C@H](C)[Si@H](O)Cl < CCC(=O)O[Si@H](Cl)[C@@H](C)O < CC[C@@]1(O)O[C@H](C)[Si@@H](Cl)O1
0, 30, 61

CPC(Br)COC(C)=O < C[C@@]1(O)CP[C@@H](Br)CO1 < CC(=O)CPC(Br)CO < C=C(C)OCC(Br)PO < C/C(O)=C\PC(Br)CO
0, 22, 52, 73, 92

CC[C@@]1(C)C(N)=C(C)C[C@@H]1C < C=CC(C)(CC)C(N)=C(C)C < CC[C@]1(C)[C@@H](C)[C@@H]2[C@@H](C)[C@@]21N
0, 114, 141

CC(P)C(=O)CS/C=C\P < O=C(CCP)CS/C=C\P < PC[C@H]1O[C@@]2(CS1)C[C@@H]2P < O[C@@]1(CS/C=C\P)C[C@@H]1P
0, 3, 40, 80

C=N[C@@H]1CO[C@](O)(F)CN1S < C=NC(COC(=O)F)N(C)S < C=NC(CO)N(S)CC(=O)F
0, 11, 27

C=C1CCOC1(C)F < C/C(F)=C1/CCOC1 < C=C(F)C(=C)CCO < OCCC1=C(F)CC1
0, 43, 77, 112